Substituent effects on [R]C=C(C)O (loss of water), computed (electronic energies, gas phase; products apart; closed-shell steps only; lowest routes found; machine-learned potential, ±1.5 kJ/mol)

R = trimethylsilyl: C/C(O)=C\[Si](C)(C)C → CC#C[Si](C)(C)C.O

barrier relative to R = H, reaction energy (kJ/mol)
- chloro  -16  143
- H  0  126
- isopropyl  -3  109
- amino  -22  119
- methylthio  -30  120
- trimethylsilyl  -32  86
- dihydroxyboryl  8  108
- bromo  -21  142
(R = H: 353 kJ/mol)